Computed reactant, transition state and product (gas phase, no zero-point energy; from a machine-learned potential, ±0.06 eV)

C[C@@]1(CS)CC[C@@H]1O → C=C(C)CS.C=CO (retro-[2+2] cycloaddition)

Reactant (Å):
C 1.68 0.60 -0.95
C 0.35 0.16 -0.35
C -0.76 0.70 -1.23
S -2.49 0.39 -0.75
C 0.25 -1.35 -0.00
C -0.25 -1.00 1.42
C 0.20 0.45 1.18
O -0.61 1.51 1.61
H 1.74 1.69 -0.98
H 1.80 0.22 -1.96
H 2.51 0.23 -0.35
H -0.62 0.35 -2.25
H -0.70 1.79 -1.25
H -2.46 -0.94 -0.82
H 1.23 -1.83 -0.00
H -0.42 -1.94 -0.63
H -1.34 -1.06 1.50
H 0.20 -1.52 2.26
H 1.19 0.63 1.61
H -1.51 1.31 1.33

Transition state (Å), 3.09 eV above it:
C 1.58 0.63 -0.96
C 0.35 -0.13 -0.45
C -0.90 0.49 -1.06
S -2.47 -0.36 -0.77
C 0.48 -1.55 -0.57
C -0.76 -0.36 1.93
C 0.33 0.29 1.26
O 0.35 1.68 1.41
H 1.52 1.68 -0.70
H 1.66 0.53 -2.04
H 2.49 0.21 -0.52
H -0.77 0.59 -2.14
H -1.04 1.50 -0.67
H -2.29 -1.34 -1.66
H 1.45 -2.01 -0.52
H -0.38 -2.19 -0.55
H -1.03 -1.38 1.69
H -1.35 0.18 2.65
H 1.33 -0.07 1.50
H -0.55 1.98 1.56

Product (Å), at 0.76 eV:
C 1.71 0.28 -1.38
C 0.51 -0.59 -1.12
C -0.80 0.12 -1.34
S -2.32 -0.81 -1.07
C 0.62 -1.85 -0.72
C -1.05 0.29 2.34
C 0.08 0.91 2.02
O 0.33 2.25 2.14
H 1.68 1.17 -0.75
H 1.72 0.63 -2.42
H 2.63 -0.26 -1.19
H -0.82 0.55 -2.35
H -0.87 0.96 -0.65
H -2.19 -1.64 -2.11
H 1.59 -2.30 -0.57
H -0.26 -2.46 -0.52
H -1.13 -0.77 2.19
H -1.91 0.82 2.74
H 0.93 0.39 1.62
H -0.44 2.68 2.52

Bond lengths, start to saddle to product (Å; atoms in order): C2–C7 1.56, 1.76, 3.51; C5–C6 1.55, 3.03, 4.09